Calculated reaction path (electronic energies, gas phase; ±0.4 kcal/mol)

O=C1N=NC1O → N#N.O=C=CO (retro-[2+2] cycloaddition)

Start (Å)
O 1.436 1.054 -1.169
C 0.985 0.322 -0.359
N 1.379 -1.053 0.083
N 0.225 -1.303 0.535
C -0.353 0.095 0.382
O -1.552 0.257 -0.253
H -0.415 0.558 1.363
H -1.486 -0.053 -1.160

Saddle point (Å), 9.3 kcal/mol above the start
O 1.125 0.541 -1.447
C 0.856 0.185 -0.342
N 1.521 -1.068 0.361
N 0.472 -1.610 0.534
C -0.438 0.159 0.343
O -1.500 0.708 -0.244
H -0.463 0.251 1.418
H -1.354 0.712 -1.200

Product (Å), -41.1 kcal/mol from the start
O 1.512 0.640 -1.339
C 0.515 0.616 -0.740
N 2.130 -1.867 0.956
N 1.276 -2.557 0.954
C -0.611 0.579 -0.048
O -1.613 1.500 -0.324
H -0.693 -0.089 0.794
H -2.297 1.056 -0.830

Changing bonds at start, saddle and product (Å; atoms numbered as listed): C2-N3 1.50, 1.58, 3.41; N4-C5 1.52, 2.00, 3.80